Easiest computed reactions found for N=CCC(=O)O, by partner (gas phase, no zero-point energy; reactants and products apart; closed-shell steps only; ±3 kJ/mol)

- ethanol → CCOC(N)CC(=O)O (barrier 177 kJ/mol, reaction energy -72 kJ/mol)
- formic acid → NC(CC(=O)O)OC=O (barrier 43 kJ/mol, reaction energy -69 kJ/mol)
- silane → N=CCC(O)O[SiH3] (barrier 178 kJ/mol, reaction energy -94 kJ/mol)
- nitrone → CN1CNC(CC(=O)O)O1 (barrier 41 kJ/mol, reaction energy -102 kJ/mol)
- cyclopentadiene → NC(CC(=O)O)C1C=CC=C1 (barrier 95 kJ/mol, reaction energy -82 kJ/mol)
- hydroxylamine → N=CCC(O)(O)ON (barrier 167 kJ/mol, reaction energy -8 kJ/mol)
- acetic acid → CC(=O)OC(N)CC(=O)O (barrier 41 kJ/mol, reaction energy -69 kJ/mol)
- 1-methoxybutadiene → C=CCC(OC)OC(=O)CC=N (barrier 119 kJ/mol, reaction energy -60 kJ/mol)
- ozone → O=C(O)CC1NOOO1 (barrier 56 kJ/mol, reaction energy -111 kJ/mol)
- isoprene → C=CC(C)(C)N/C=C/C(=O)O (barrier 148 kJ/mol, reaction energy -85 kJ/mol)
- 2-methoxybutadiene → COC1=CCNC(CC(=O)O)C1 (barrier 99 kJ/mol, reaction energy -137 kJ/mol)
- hydrogen bromide → N=CCC(=O)Br.O (barrier 136 kJ/mol, reaction energy 39 kJ/mol)
- phosphine → O=C(O)CCNP (barrier 241 kJ/mol, reaction energy -82 kJ/mol)